Easiest reactions found, calculated (electronic energies, gas phase; products apart; closed-shell steps only; machine-learned potential)

Reactant: C=C(C)CNNC(N)CBr
Product: C=C(C)CN/N=C/CBr.N
Barrier: 59.8 ± 0.7 kcal/mol
Reaction energy: +8.0 ± 0.7 kcal/mol

Reactant: C=C(C)CNNC(N)CBr
Product: C=C(C)CNNC([NH3+])[CH-]Br
Barrier: 66.5 ± 0.7 kcal/mol
Reaction energy: +58.0 ± 0.7 kcal/mol

Reactant: C=C(C)CNNC(N)CBr
Product: C=C(C)C=N.NC(N)CBr
Barrier: 69.5 ± 0.7 kcal/mol
Reaction energy: -11.9 ± 0.7 kcal/mol

Reactant: C#C/C(C=C(C)C)=C/O
Product: C#C/C(C=O)=C/C(C)C
Barrier: 30.0 ± 0.4 kcal/mol
Reaction energy: -2.0 ± 0.4 kcal/mol

Reactant: C#C/C(C=C(C)C)=C/O
Product: C#C/C(=C/C(=C)C)CO
Barrier: 46.4 ± 0.4 kcal/mol
Reaction energy: +8.9 ± 0.4 kcal/mol

Reactant: C[C@@]1(C=O)CC(=O)[C@H]1CCN
Product: CC(=C=O)C/C(O)=C\CCN
Barrier: 69.2 ± 0.8 kcal/mol
Reaction energy: +13.0 ± 0.8 kcal/mol

Reactant: C[C@@]1(C=O)CC(=O)[C@H]1CCN
Product: CC1(C=O)CC(O)=C1CCN
Barrier: 82.3 ± 0.8 kcal/mol
Reaction energy: +12.7 ± 0.8 kcal/mol

Reactant: C[C@@]1(C=O)CC(=O)[C@H]1CCN
Product: CC(C=O)(C=C=O)CCCN
Barrier: 83.4 ± 0.8 kcal/mol
Reaction energy: +5.4 ± 0.8 kcal/mol

Reactant: C[C@@]1(C=O)CC(=O)[C@H]1CCN
Product: C=N.C[C@@H]1C(=O)C[C@@]1(C)C=O
Barrier: 106.6 ± 0.8 kcal/mol
Reaction energy: +23.3 ± 0.8 kcal/mol

Reactant: CP1CCC(C)(C)C1
Product: C.CC1(C)CC=PC1
Barrier: 78.5 ± 2.1 kcal/mol
Reaction energy: +22.0 ± 0.6 kcal/mol

Reactant: CP1CCC(C)(C)C1
Product: C=C(C)CCP(C)C
Barrier: 105.8 ± 0.6 kcal/mol
Reaction energy: +17.3 ± 0.6 kcal/mol

Reactant: CP1CCC(C)(C)C1
Product: C.CC12CCP(C1)C2
Barrier: 113.0 ± 0.6 kcal/mol
Reaction energy: +19.5 ± 0.6 kcal/mol